Easiest reactions found, calculated (gas phase, electronic energies; from a machine-learned potential, ±0.5 kcal/mol)

OC1PC(F)=C1Cl
- O/C=C(\Cl)C(F)=P: barrier 16 kcal/mol   energy change -5 kcal/mol  (ring opening)
- O/C=C(/Cl)C(F)=P: barrier 34 kcal/mol   energy change -2 kcal/mol  (ring opening)
- [OH2+]C1P=C(F)[C-]1Cl: barrier 55 kcal/mol   energy change 54 kcal/mol  ([1,3] hydrogen shift)
- OC1=C(Cl)C(F)P1: barrier 55 kcal/mol   energy change -6 kcal/mol
- OC(Cl)C1=[PH]=C1F: barrier 65 kcal/mol   energy change 20 kcal/mol